Calculated reactions (electronic energies, gas phase; reactants and products apart)

C/[N:2]=[CH:3]/P.OC(O)C[SH:1]>>C[NH:2][CH:3](P)[S:1]CC(O)O
broken S1–H4; formed S1–C3, H4–N2
barrier 22 ± 1 kcal/mol, energy change -17 ± 1 kcal/mol

C/[N:2]=[CH:3]/P.OC(CS)[OH:1]>>C[NH:2][C@H:3](P)[O:1][C@@H](O)CS
broken O1–H4; formed O1–C3, H4–N2
barrier 37 ± 1 kcal/mol, energy change -9 ± 1 kcal/mol

C/[N:2]=[CH:3]/P.OC(O)C[SH:1]>>C[N:2]([S:1]CC(O)O)[CH2:3]P
broken S1–H4; formed S1–N2, H4–C3
barrier 72 ± 1 kcal/mol, energy change -6 ± 1 kcal/mol

CCC[NH:1][CH2:2][OH:3]>>CCC[NH2:1].[CH2:2]=[O:3]
broken N1–C2, O3–H4; formed N1–H4
barrier 40 ± 1 kcal/mol, energy change 18 ± 1 kcal/mol

CCC[NH:1][CH2:2][OH:3]>>CCC[N:1]=[CH2:2].[OH2:3]
broken N1–H4, C2–O3; formed O3–H4
barrier 54 ± 1 kcal/mol, energy change 11 ± 1 kcal/mol

CCCN[CH2:1][OH:2]>>CCCN[CH:1]=[O:2].[H:3][H:4]
broken C1–H3, O2–H4; formed H3–H4
barrier 78 ± 1 kcal/mol, energy change 7 ± 1 kcal/mol

CC[CH2:1][NH:2][CH2:3][OH:4]>>CC[CH2:1][OH:4].[NH:2]=[CH2:3]
broken C1–N2, C3–O4; formed C1–O4
barrier 95 ± 1 kcal/mol, energy change 21 ± 1 kcal/mol

C[NH:1]CC(N)(O)C[CH:2]=[O:3]>>C[N:1]1C[C@@](N)(O)C[C@H:2]1[OH:3]
broken N1–H4; formed N1–C2, O3–H4
barrier 25 ± 1 kcal/mol, energy change -6 ± 1 kcal/mol

CNC[C:1](CC=O)([NH2:2])[OH:3]>>CNC[C:1](CC=O)=[O:3].[NH3:2]
broken C1–N2, O3–H4; formed N2–H4
barrier 37 ± 1 kcal/mol, energy change 12 ± 1 kcal/mol

CNC[C:1](N)([OH:2])[CH2:3]C=[O:4]>>C(=[CH2:3])[OH:4].CNC[C:1](N)=[O:2]
broken C1–C3, O2–H5; formed O4–H5
barrier 38 ± 1 kcal/mol, energy change 8 ± 1 kcal/mol

CNCC(N)(C[CH:2]=[O:3])[OH:1]>>CNC[C@]1(N)C[C@H:2]([OH:3])[O:1]1
broken O1–H4; formed O1–C2, O3–H4
barrier 55 ± 1 kcal/mol, energy change 11 ± 1 kcal/mol

CNC[C:1](CC=O)([NH2:2])[OH:3]>>CNC[C:1](CC=O)=[NH:2].[OH2:3]
broken C1–O3, N2–H4; formed O3–H4
barrier 57 ± 1 kcal/mol, energy change 15 ± 1 kcal/mol

CNCC(N)(O)[CH2:1]C=[O:2]>>CNCC(N)(O)/[CH:1]=C\[OH:2]
broken C1–H3; formed O2–H3
barrier 76 ± 1 kcal/mol, energy change 8 ± 1 kcal/mol

ON[C@@H]1O[C@H](S)[NH:3][O:2][O:1]1>>ONC1OC(S)[NH+:3]([O-:2])[O:1]1
broken O1–O2; formed O1–N3
barrier 20 ± 2 kcal/mol, energy change -12 ± 1 kcal/mol

ON[C@H]1O[O:1][NH:2][C@@H:3]([SH:4])O1>>ON[C@H]1O[O:1][C@@H:3]([NH:2][SH:4])O1
broken O1–N2, C3–S4; formed O1–C3, N2–S4
barrier 56 ± 1 kcal/mol, energy change -23 ± 1 kcal/mol